Lowest calculated barriers found (gas phase, electronic energies; relative to separate molecules; products apart, ions in contact; closed-shell steps only; from a machine-learned potential)

Start: CN1C=C(F)N1N.N/C=N\OC=O
- CN1C([N-]C=N)C(F)=[N+]1N.O=CO: reaction energy 3.9 ± 0.9 kcal/mol, barrier 36.8 ± 0.9 kcal/mol
- CN1C=C(F)N1NC(N)NOC=O: reaction energy -2.4 ± 0.9 kcal/mol, barrier 52.0 ± 0.9 kcal/mol

* * *

Start: C#CCO.c1ccoc1
- OCC1=C[C@@H]2C=C[C@H]1O2: reaction energy -14.5 ± 0.4 kcal/mol, barrier 25.9 ± 0.4 kcal/mol
- OC=C=CC1C=COC1: reaction energy -9.4 ± 0.4 kcal/mol, barrier 41.8 ± 0.4 kcal/mol
- C#CCOC1CC=CO1: reaction energy -4.8 ± 0.4 kcal/mol, barrier 57.6 ± 0.4 kcal/mol

* * *

Start: COC[O+]1CC1CCl
- C[O+]1COC(CCl)C1: reaction energy -18.8 ± 0.6 kcal/mol, barrier 23.6 ± 0.6 kcal/mol
- C=CCl.C=[O+]COC: reaction energy 7.5 ± 0.6 kcal/mol, barrier 25.3 ± 0.6 kcal/mol

* * *

Start: C#CC1CO1.[SiH4]
- [SiH3]/C=C/C1CO1: reaction energy -46.7 ± 0.4 kcal/mol, barrier 51.3 ± 0.4 kcal/mol
- C=C([SiH3])C1CO1: reaction energy -46.5 ± 0.4 kcal/mol, barrier 51.5 ± 0.5 kcal/mol
- C#CCCO[SiH3]: reaction energy -66.4 ± 0.4 kcal/mol, barrier 51.8 ± 0.5 kcal/mol
- C#CC(C)O[SiH3]: reaction energy -66.4 ± 0.4 kcal/mol, barrier 57.9 ± 0.5 kcal/mol
- [H][H].[SiH3]C#CC1CO1: reaction energy -4.5 ± 0.4 kcal/mol, barrier 69.6 ± 0.4 kcal/mol

* * *

Start: C#CO.c1ccoc1
- O=C=CC1C=COC1: reaction energy -36.7 ± 0.3 kcal/mol, barrier 22.3 ± 0.4 kcal/mol
- O=C=CC1CC=CO1: reaction energy -38.6 ± 0.3 kcal/mol, barrier 22.6 ± 0.3 kcal/mol
- OC1=C[C@@H]2C=C[C@H]1O2: reaction energy -21.5 ± 0.3 kcal/mol, barrier 27.3 ± 0.3 kcal/mol
- C#COC1C=COC1: reaction energy 0.6 ± 0.3 kcal/mol, barrier 36.8 ± 0.3 kcal/mol
- C#COC1CC=CO1: reaction energy -3.7 ± 0.3 kcal/mol, barrier 40.6 ± 0.3 kcal/mol
- OC#CC1C=CCO1: reaction energy -2.7 ± 0.3 kcal/mol, barrier 48.9 ± 0.3 kcal/mol

* * *

Start: C#COC(F)(F)F.C=CN(C)C
- C#COC(F)(F)/C=C/N(C)C.F: reaction energy -8.1 ± 0.8 kcal/mol, barrier 74.5 ± 0.8 kcal/mol

* * *

Start: C=CCC(=O)CCC(=O)S(C)(=O)=O
- C=CCC1(O)CC=C(S(C)(=O)=O)O1: reaction energy 6.4 ± 0.9 kcal/mol, barrier 42.0 ± 0.9 kcal/mol
- C=C/C=C(/O)CCC(=O)S(C)(=O)=O: reaction energy 6.0 ± 0.9 kcal/mol, barrier 70.9 ± 0.9 kcal/mol

* * *

Start: C#CC(=O)O.CP(C)C
- C#CC(=O)O[PH](C)(C)C: reaction energy 0.4 ± 0.6 kcal/mol, barrier 15.9 ± 0.6 kcal/mol
- CP(C)CC=C=C(O)O: reaction energy 0.4 ± 0.6 kcal/mol, barrier 68.7 ± 0.6 kcal/mol
- C#CC(O)(O)CP(C)C: reaction energy -1.4 ± 0.6 kcal/mol, barrier 82.1 ± 0.6 kcal/mol